Loss of methane: 6 computed examples (gas phase, no zero-point energy; products apart; closed-shell steps only)

(barrier, reaction energy; kcal/mol)
- COCSSCO → C.O=CSSCO: 91.2 ± 2.1, -4.0 ± 0.5
- CC(=O)CCSSCC(C)C → C.CC(C)CSSCC=C=O: 90.9 ± 0.8, 27.1 ± 0.8
- C=COC(C)(O)C(=N)CC → C.C=COC(=O)C(=N)CC: 91.0 ± 0.7, 3.6 ± 0.7
- CC[C@H](C)[Si@H](F)C(C)(C)O → C.C/C=C\[SiH](F)C(C)(C)O: 90.8 ± 2.1, 17.1 ± 0.7
- COCCSSCOC(C)=O → C.CC(=O)OCSSCC=O: 89.4 ± 2.1, -0.8 ± 0.8
- CCNC#CCCC(C)O → C.CCNC#CCCC=O: 90.8 ± 0.7, 11.4 ± 0.7